Isomers by computed energy, kJ/mol (gas phase, no zero-point energy; best shapes found; machine-learned potential, ±3 kJ/mol)

O=C(F)[C@]1(F)CCC[C@H]1F  0
F/C=C1\CCCOC1(F)F  56
F[C@H]1[C@@]2(F)CCCO[C@@]12F  191
C=CC[C@]1(F)[C@H](F)[C@@]1(O)F  230

CC1=CC(N)(OCO)CB1  0
BCC1(N)C=C(C)OCO1  45
BCC1(N)OCO/C1=C/C  82
BCC(N)(C#CC)OCO  177

CC(S)C(=O)CO  0
C[C@H]1S[C@]1(O)CO  34
C/C(S)=C(\O)CO  40
CC(S)/C(O)=C\O  56

ClP1CCC2CON=C21  0
O/N=C1/CC=CCP1Cl  20
ClP1CCC2CC1=NO2  88
O=N[C@]12C[C@H]1CCP2Cl  108